Isomers, calculated energies in kcal/mol (electronic energies, gas phase; best shapes found; machine-learned potential, ±0.6 kcal/mol)

CC1CN=C(CCN)O1 < C=CCNC(=O)CCN < CC/C=N\C(=O)CCN < CC1CN/C(=C/CN)O1 < C=CC/N=C(\O)CCN < C[C@H]1CN[C@@]2(CCN2)O1
0, 3, 8, 16, 19, 20

C[C@@H]1O[C@@H](O)[C@H](Cl)[C@]1(F)N=O < C[C@H](O)[C@@](F)(N=O)[C@@H](Cl)C=O < C[C@H](O)[C@@](F)(N=O)/C(Cl)=C\O
0, 9, 15